Computed reactions and their energies (electronic energies, gas phase; reactants and products apart; closed-shell steps only)

Reactions of C=NCN(N)S.NOC(=S)Cl

| product | reaction energy (kcal/mol) | kind |
|---|---|---|
| NOC(S)(Cl)C/N=C/N(N)S | -25.2 ± 0.8 | addition |
| C=NCN(N)SC(=S)Cl.NO | -4.8 ± 0.8 |  |
| NOC(S)(Cl)/C=N/CN(N)S | -13.1 ± 0.8 | addition |

* * *

Reactions of N[C@@H](Cl)O[C@H](CO)C(=O)Cl

| product | reaction energy (kcal/mol) | kind |
|---|---|---|
| Cl.N=COC(CO)C(=O)Cl | 6.1 ± 0.7 | loss of hydrogen chloride |
| Cl.N[C@@H](Cl)O[C@@H]1COC1=O | 12.5 ± 0.7 | loss of hydrogen chloride |
| OC[C@H]1O[C@H](Cl)N[C@@]1(O)Cl | -0.9 ± 0.7 |  |
| C=O.NC(Cl)O/C=C(\O)Cl | 36.3 ± 0.7 | loss of formaldehyde |
| N[C@@H](Cl)O[C@@H]1CO[C@@]1(O)Cl | 16.5 ± 0.7 |  |

* * *

Reactions of N[C@@H]1OC(=O)ON2C[C@H]12

| product | reaction energy (kcal/mol) | kind |
|---|---|---|
| NC1C=NCO1.O=C=O | -59.1 ± 0.6 | loss of carbon dioxide |
| N[C@H](OC(=O)O)[C@H]1C=N1 | -27.2 ± 0.6 |  |
| N[C@@H]1OC(=O)O[C@]12CN2 | -42.0 ± 0.6 |  |

* * *

Reactions of CP(C)C(C)(F)CN

| product | reaction energy (kcal/mol) | kind |
|---|---|---|
| C=C(CN)P(C)C.F | 15.8 ± 0.6 | loss of hydrogen fluoride |
| C/C(=C/N)P(C)C.F | 7.1 ± 0.6 | loss of hydrogen fluoride |
| CC(CN)=P(C)(C)F | -2.2 ± 0.6 | [1,2] shift of a group |
| C/C(=C\N)P(C)C.F | 6.6 ± 0.6 | loss of hydrogen fluoride |
| C/P=C(\C)CN.CF | 32.2 ± 0.6 | loss of fluoromethane |
| C=N.CC(F)P(C)C | 24.8 ± 0.6 |  |

* * *

Reactions of CCC1C2=C1C2.FC1=C(Cl)S1

| product | reaction energy (kcal/mol) | kind |
|---|---|---|
| CCC1C23CC12C1(F)[C-](Cl)[S+]13 | -67.3 ± 0.8 | [2+2] cycloaddition |

* * *

Reactions of C=C/C=C/OC.O=C=O

| product | reaction energy (kcal/mol) | kind |
|---|---|---|
| COC1C=CCC(=O)O1 | -0.7 ± 0.4 | [4+2] cycloaddition |
| COC1C=CCOC1=O | 9.5 ± 0.4 | [4+2] cycloaddition |
| CO[C@@H]1[C@H]2CC(=O)O[C@H]21 | 14.3 ± 0.4 |  |
| C=C=CC(OC)C(=O)O | 26.2 ± 0.4 | addition |

* * *

Reactions of C=C(NCOC)C(C)O

| product | reaction energy (kcal/mol) | kind |
|---|---|---|
| COCN[C@@]1(C)O[C@@H]1C | 9.3 ± 0.6 |  |
| COC/N=C(/C)C(C)O | -1.9 ± 0.6 | [1,3] hydrogen shift |
| C=C(NC)C(C)O.C=O | 10.2 ± 0.6 | loss of formaldehyde |

* * *

Reactions of C=CC=C.O=C=O

| product | reaction energy (kcal/mol) | kind |
|---|---|---|
| O=C1CC=CCO1 | 2.6 ± 0.3 | [4+2] cycloaddition |
| C=CC1COC1=O | 17.4 ± 0.3 | [2+2] cycloaddition |
| C=C=CCC(=O)O | 18.8 ± 0.3 | addition |
| C=C=CCOC=O | 33.2 ± 0.3 | addition |